Computed reactions, easiest found (electronic energies, gas phase; products apart; ±0.8 kcal/mol)

reaction, barrier, reaction energy (kcal/mol)
COC(=O)CC(C)OP(=O)(O)O>>C/C=C/C(=O)OC.O=P(O)(O)O  43.4  19.1
COC(=O)CC(C)OP(=O)(O)O>>COC1=CC(C)OP(O)(O)(O)O1  48.9  37.9
COC(=O)CC(C)OP(=O)(O)O>>C=CCC(=O)OC.O=P(O)(O)O  50.8  23.7
COC(=O)CC(C)OP(=O)(O)O>>CO/C(O)=C\C(C)OP(=O)(O)O  80.5  31.2
COC(=O)CC(C)OP(=O)(O)O>>COC(O)C1OP(=O)(O)OC1C  91.3  27.3
COC(=O)CC(C)OP(=O)(O)O>>COC1(O)COP(=O)(O)OC1C  93.8  28.0